Calculated reactions, lowest barriers found (electronic energies, gas phase; products apart; closed-shell steps only; machine-learned potential)

C=C(O)OC(C)=C(C)C

| product | barrier (kcal/mol) | reaction energy (kcal/mol) |
|---|---|---|
| C=C=O.CC(=O)C(C)C | 33.6 ± 0.4 | 1.1 ± 0.4 |
| C=C=O.CC(C)=C(C)O | 45.0 ± 0.4 | 12.0 ± 0.4 |
| C=C=C(C)C.CC(=O)O | 53.8 ± 0.4 | 2.6 ± 0.4 |

C=NCC(=O)O/N=C/OC

| product | barrier (kcal/mol) | reaction energy (kcal/mol) |
|---|---|---|
| C=NCC(=O)O.COC#N | 48.4 ± 0.8 | -21.3 ± 0.7 |
| C#N.C=C(O)O/N=C/OC | 60.1 ± 0.7 | 20.4 ± 0.7 |
| C=N/C=C(/O)O/N=C/OC | 67.7 ± 0.7 | 17.4 ± 0.7 |
| CO/C=N/OC1C=NCO1 | 72.1 ± 0.7 | 3.5 ± 0.7 |

CCC(=S)[C@@]1(C)CC[C@@H](S)C1

| product | barrier (kcal/mol) | reaction energy (kcal/mol) |
|---|---|---|
| C/C=C(\S)[C@@]1(C)CC[C@@H](S)C1 | 61.8 ± 0.8 | 2.5 ± 0.8 |
| CCC(=S)C1(C)C=CCC1.S | 64.7 ± 0.8 | 19.1 ± 0.8 |
| CC[C@@H]1S[C@H]2C[C@@H](S)C[C@@]12C | 68.7 ± 2.1 | -1.7 ± 0.8 |
| CC[C@]1(S)C[C@@]12CC[C@@H](S)C2 | 70.1 ± 0.8 | 9.5 ± 0.8 |
| CCC(=S)C(C)(CC)CC=S | 74.0 ± 0.8 | 16.1 ± 0.8 |
| CCC(=S)C(C)(C)CCC=S | 76.6 ± 0.8 | 15.3 ± 0.8 |